Isomers, calculated energies in kJ/mol (gas phase, electronic energies; best shapes found; ±2 kJ/mol)

isomer,energy
CC1(SN)CCN1NS,0
C=C(CCNNS)SN,0
C=C(CC[NH2+]N[S-])SN,67
CC(CCNNS)=S=N,77

isomer,energy
Cc1[nH]ccc1F,0
CC1=NCC=C1F,39
CC1=C(F)CC=N1,58
C=C1NCC=C1F,77

isomer,energy
C=C(OC)N(C)CNCC,0
COC1(C)CCN(C)N1C,35
C=C(OC)N(C)N(C)CC,97

isomer,energy
CC(F)(NO)C(N)=O,0
CC(F)(NO)C(=N)O,55
C[C@]1(F)NO[C@]1(N)O,98